Computed reactions, easiest found (gas phase, electronic energies; products apart; closed-shell steps only; ±1.4 kJ/mol)

# CC(C)COCCO
* C=CO.CC(C)CO, barrier 320 kJ/mol   energy change 59 kJ/mol
* CCC(C)OCCO, barrier 425 kJ/mol   energy change -6 kJ/mol
* C=O.COCC(C)C, barrier 444 kJ/mol   energy change 93 kJ/mol  (loss of formaldehyde)
* CC(C)C.O=CCO, barrier 448 kJ/mol   energy change 18 kJ/mol